Calculated reactions, lowest barriers found (gas phase, no zero-point energy; reactants and products apart; closed-shell steps only; machine-learned potential)

C/C=N/CC=N.O=C1C2C(=O)N12

| product | barrier (kcal/mol) | reaction energy (kcal/mol) | kind |
|---|---|---|---|
| C/C=N/C/C=[NH+]/C1C(=O)N=C1[O-] | 7 ± 1 | -45 ± 1 |  |
| C[C@H](/N=C/C=N)[C@@]1(O)[C@H]2C(=O)N21 | 41 ± 1 | -18 ± 1 | addition |


FC(F)(F)O/C=C/Cc1ccccc1

| product | barrier (kcal/mol) | reaction energy (kcal/mol) | kind |
|---|---|---|---|
| FC(F)(F)OC1=CCC2=CC1C=CC2 | 105 ± 2 | 64 ± 1 |  |


C=CP(C)C

| product | barrier (kcal/mol) | reaction energy (kcal/mol) | kind |
|---|---|---|---|
| C=P(C)=CC | 67 ± 1 | 34 ± 1 | [1,4] hydrogen shift |
| CC1CP1C | 77 ± 2 | 0 ± 1 |  |
| C=C.C=PC | 79 ± 2 | 31 ± 1 | loss of ethylene |
| C.CP1C=C1 | 98 ± 2 | 38 ± 1 | loss of methane |


CCN(C)NOCOCCP

| product | barrier (kcal/mol) | reaction energy (kcal/mol) | kind |
|---|---|---|---|
| C=CP.CCN(C)NOCO | 68 ± 1 | 17 ± 1 |  |
| C=C.CNNOCOCCP | 77 ± 1 | 19 ± 1 | loss of ethylene |
| CCN(C)NOC.O=CCP | 81 ± 1 | 7 ± 1 |  |


CC1=CCCC(CP)=C1

| product | barrier (kcal/mol) | reaction energy (kcal/mol) | kind |
|---|---|---|---|
| CC1=CC2(CCC1)CP2 | 44 ± 1 | -2 ± 1 |  |
| CC1=CC(CP)=CCC1 | 47 ± 1 | 0 ± 1 | [1,5] hydrogen shift |
| CC1=C[C@]2(CP)C[C@@H]2C1 | 68 ± 1 | 13 ± 1 |  |
| C[C@]12C=CC[C@@]1(CP)C2 | 78 ± 1 | 13 ± 1 |  |


C=CCCO.CS

| product | barrier (kcal/mol) | reaction energy (kcal/mol) | kind |
|---|---|---|---|
| CSC(C)CCO | 41 ± 1 | -24 ± 1 | addition |
| CSCCCCO | 49 ± 1 | -22 ± 1 | addition |


Cc1ccc(/C=C/C(N)=O)cc1

| product | barrier (kcal/mol) | reaction energy (kcal/mol) | kind |
|---|---|---|---|
| Cc1ccc(/C=C/C(=N)O)cc1 | 46 ± 1 | 11 ± 1 | [1,3] hydrogen shift |
| C=Cc1ccc(C)cc1.N=C=O | 75 ± 1 | 19 ± 1 | loss of isocyanic acid |


CC/C=C\CCl

| product | barrier (kcal/mol) | reaction energy (kcal/mol) | kind |
|---|---|---|---|
| C=C/C=C\C.Cl | 48 ± 1 | 14 ± 1 | loss of hydrogen chloride |
| C.C=C/C=C/Cl | 80 ± 2 | 17 ± 1 | loss of methane |
| C.C=C/C=C\Cl | 81 ± 2 | 17 ± 1 | loss of methane |